Calculated reactions, lowest barriers found (electronic energies, gas phase; reactants and products apart; closed-shell steps only; ±0.8 kcal/mol)

reaction, barrier, reaction energy (kcal/mol)
CO[C@@]1(N)CCC(=C=N)[C@H]1C>>CC1C(=N)CCC1=C=N.CO,58.7,15.1
CO[C@@]1(N)CCC(=C=N)[C@H]1C>>CC1C(=C=N)CC=C1N.CO,60.3,16.4
CO[C@@]1(N)CCC(=C=N)[C@H]1C>>C/C=C(/C=N)CCC(=N)OC,65.2,-9.9
CO[C@@]1(N)CCC(=C=N)[C@H]1C>>COC1=CCC(=C=N)C1C.N,78.8,14.9
C1=COCCC1.SCNOCS>>SCNOCSC1CCCCO1,39.2,-21.8
C1=COCCC1.SCNOCS>>SCON(CS)C1CCCCO1,57.0,-17.4
CCC(C)(F)C1NN1>>CCC(C)(F)/C=[NH+]/[NH-],46.9,8.3
CCC(C)(F)C1NN1>>C/C=C(\C)C1NN1.F,59.0,15.9
CCC(C)(F)C1NN1>>C=C(CC)C1NN1.F,60.7,17.9